Computed activation energies (gas phase, no zero-point energy; closed-shell steps only; machine-learned potential, ±0.03 eV)

**CC(=O)CN(C(C)=O)C(=O)O**

| product | barrier (eV) | kind |
|---|---|---|
| C=C=O.CC(=O)CN=C(O)O | 2.39 | loss of ketene |
| CC(=O)N1CC(C)(O)OC1=O | 2.41 |  |
| C=C1CN(C(C)=O)C(O)(O)O1 | 2.92 |  |
| C=C=O.CC(=O)CNC(=O)O | 3.27 | loss of ketene |
| CC(=O)N(/C=C(/C)O)C(=O)O | 3.68 | [1,3] hydrogen shift |
| CC(=O)N1CC(=O)CC1(O)O | 3.74 |  |